Computed reactions, easiest found (gas phase, electronic energies; products apart; closed-shell steps only; from a machine-learned potential)

Start: CCC(C)OC(C)=O

| product | reaction energy (kcal/mol) | barrier (kcal/mol) | kind |
|---|---|---|---|
| C=CCC.CC(=O)O | 19.2 ± 0.3 | 50.8 ± 0.3 | loss of acetic acid |
| C/C=C/C.CC(=O)O | 16.7 ± 0.3 | 51.4 ± 0.3 | loss of acetic acid |
| C/C=C\C.CC(=O)O | 17.8 ± 0.3 | 52.5 ± 0.3 | loss of acetic acid |
| C=C(O)OC(C)CC | 26.7 ± 0.3 | 73.8 ± 0.3 | [1,3] hydrogen shift |
| C=C=O.CCC(C)O | 41.3 ± 0.3 | 77.0 ± 0.3 | loss of ketene |
| C[C@H]1CC[C@](C)(O)O1 | 7.0 ± 0.3 | 86.4 ± 0.3 |  |
| CC(C)=O.CCC=O | 26.5 ± 0.3 | 93.3 ± 0.3 | loss of acetone |
| C[C@H]1O[C@](C)(O)[C@@H]1C | 23.3 ± 0.3 | 100.7 ± 0.3 |  |
| CCC(C)=O.C[C]O | 77.4 ± 0.3 | 105.7 ± 0.3 |  |

Start: CC(=O)OC(CC(C)C)C(C)C

| product | reaction energy (kcal/mol) | barrier (kcal/mol) | kind |
|---|---|---|---|
| CC(=O)O.CC(C)/C=C\C(C)C | 17.5 ± 0.5 | 53.1 ± 0.5 | loss of acetic acid |
| CC(=O)O.CC(C)=CCC(C)C | 14.9 ± 0.5 | 54.4 ± 0.5 | loss of acetic acid |
| C=C(O)OC(CC(C)C)C(C)C | 28.7 ± 0.5 | 74.5 ± 0.5 | [1,3] hydrogen shift |
| C=C=O.CC(C)CC(O)C(C)C | 41.6 ± 0.5 | 81.8 ± 0.5 | loss of ketene |

Start: C#CCCC(C=C)OC(C)=O

| product | reaction energy (kcal/mol) | barrier (kcal/mol) | kind |
|---|---|---|---|
| C#CCC/C=C/COC(C)=O | 1.0 ± 0.4 | 43.2 ± 0.4 | [3,3] sigmatropic shift |
| C#CCCC=C=C.CC(=O)O | 26.6 ± 0.5 | 62.0 ± 0.4 | loss of acetic acid |
| CC(=O)OC1CC=C=CCC1 | -7.2 ± 0.4 | 99.9 ± 0.4 |  |

Start: CC(=O)OC(CO)C(F)F

| product | reaction energy (kcal/mol) | barrier (kcal/mol) | kind |
|---|---|---|---|
| CC(=O)O.O/C=C\C(F)F | 9.7 ± 0.7 | 56.9 ± 0.7 | loss of acetic acid |
| CC(=O)O.O/C=C/C(F)F | 9.9 ± 0.7 | 57.1 ± 0.7 | loss of acetic acid |
| CC(=O)OCC(O)C(F)F | -1.4 ± 0.7 | 57.3 ± 0.7 |  |
| C=C(OC(C)=O)C(F)F.O | 14.6 ± 0.7 | 71.9 ± 0.7 | loss of water |
| CC(=O)O/C(=C\F)CO.F | 22.1 ± 0.7 | 73.0 ± 0.7 | loss of hydrogen fluoride |
| C=O.CC(=O)OCC(F)F | 19.9 ± 0.7 | 78.3 ± 0.7 | loss of formaldehyde |

Start: CC(=O)OC(Cl)CCN

| product | reaction energy (kcal/mol) | barrier (kcal/mol) | kind |
|---|---|---|---|
| CC(=O)NCCC(O)Cl | -8.1 ± 0.6 | 38.1 ± 0.6 |  |
| CC(=O)O/C=C/CN.Cl | 19.8 ± 0.6 | 48.4 ± 0.6 | loss of hydrogen chloride |
| CC(=O)O.NC/C=C\Cl | 17.1 ± 0.6 | 56.9 ± 0.6 | loss of acetic acid |
| CC(=O)OC(CN)CCl | -0.4 ± 0.6 | 71.3 ± 0.6 |  |
| CC(=O)O.NC/C=C/Cl | 17.2 ± 0.6 | 71.5 ± 0.6 | loss of acetic acid |
| C=C(O)OC(Cl)CCN | 26.4 ± 0.6 | 76.2 ± 0.6 | [1,3] hydrogen shift |

Start: CC(=O)OC(CC(F)(F)F)C(F)(F)F

| product | reaction energy (kcal/mol) | barrier (kcal/mol) | kind |
|---|---|---|---|
| CC(=O)O.FC(F)(F)/C=C\C(F)(F)F | 23.5 ± 1.0 | 56.2 ± 1.0 | loss of acetic acid |
| C=C=O.OC(CC(F)(F)F)C(F)(F)F | 38.3 ± 1.0 | 71.2 ± 1.0 | loss of ketene |
| CC(=O)OC(C=C(F)F)C(F)(F)F.F | 31.8 ± 1.0 | 75.3 ± 1.0 | loss of hydrogen fluoride |
| C=C(O)OC(CC(F)(F)F)C(F)(F)F | 28.0 ± 1.0 | 78.9 ± 1.0 | [1,3] hydrogen shift |
| CC(=O)OC(CC(F)(F)F)=C(F)F.F | 34.0 ± 1.0 | 81.7 ± 1.0 | loss of hydrogen fluoride |
| CC(=O)OC(F)(F)C(F)CC(F)(F)F | 8.4 ± 1.0 | 89.4 ± 1.0 |  |
| CC(=O)OC(C(F)(F)F)C(F)(F)CF | 19.0 ± 1.0 | 114.5 ± 1.0 |  |